Computed reactant, transition state and product (gas phase, no zero-point energy; ±0.5 kcal/mol)

CCCSC(C)(Cl)CN → C=C(CN)SCCC.Cl (loss of hydrogen chloride)

23
reactant, positions in Å
C -0.89 0.82 3.15
C -1.67 -0.25 2.40
C -1.41 -0.22 0.90
S 0.25 -0.83 0.55
C 0.63 -0.02 -1.02
C -0.42 -0.27 -2.09
Cl 0.74 1.78 -0.77
C 2.01 -0.52 -1.43
N 2.45 0.10 -2.67
H -1.11 0.77 4.22
H -1.15 1.81 2.80
H 0.18 0.68 3.02
H -1.44 -1.24 2.79
H -2.74 -0.10 2.55
H -2.14 -0.84 0.37
H -1.48 0.80 0.52
H -0.11 0.22 -3.02
H -0.50 -1.34 -2.26
H -1.39 0.12 -1.79
H 1.93 -1.59 -1.59
H 2.69 -0.35 -0.59
H 3.27 -0.37 -3.02
H 2.69 1.07 -2.52

23
transition state, 35 kcal/mol above the reactant
C -1.12 1.14 3.02
C -1.77 -0.05 2.32
C -1.42 -0.13 0.84
S 0.29 -0.69 0.68
C 0.60 -0.68 -0.96
C -0.29 -0.16 -1.95
Cl 1.38 2.30 -1.21
C 1.99 -1.11 -1.33
N 2.39 -0.51 -2.58
H -1.37 1.15 4.08
H -1.47 2.07 2.58
H -0.03 1.12 2.92
H -1.48 -0.99 2.82
H -2.85 0.02 2.40
H -2.06 -0.84 0.32
H -1.48 0.85 0.36
H 0.12 0.93 -1.90
H -0.04 -0.52 -2.95
H -1.34 -0.16 -1.71
H 1.94 -2.20 -1.45
H 2.66 -0.90 -0.48
H 3.28 -0.88 -2.87
H 2.46 0.50 -2.45

23
product, +14 kcal/mol relative to the reactant
C -1.17 0.89 3.12
C -1.83 -0.24 2.34
C -1.44 -0.27 0.87
S 0.32 -0.66 0.71
C 0.57 -0.59 -1.02
C -0.35 -0.24 -1.94
Cl 1.45 2.78 -1.42
C 1.99 -0.97 -1.39
N 2.32 -0.60 -2.76
H -1.54 0.93 4.14
H -1.37 1.85 2.65
H -0.09 0.76 3.16
H -1.59 -1.20 2.80
H -2.91 -0.13 2.39
H -2.01 -1.01 0.32
H -1.61 0.71 0.42
H 0.73 1.71 -1.47
H -0.06 -0.25 -2.98
H -1.37 0.01 -1.68
H 2.08 -2.05 -1.29
H 2.65 -0.53 -0.64
H 3.18 -1.05 -3.03
H 2.47 0.40 -2.82

Changing bonds at start, saddle and product (Å; atoms numbered as listed): C5-Cl7 1.82, 3.10, 3.51; C6-H17 1.09, 1.17, 2.28; Cl7-H17 2.86, 1.99, 1.29


C=CCC=[OH+] → C/C=C/C=[OH+]

12
reactant, positions in Å
C 1.39 -0.53 0.24
O 1.00 -1.72 0.10
C 0.49 0.58 -0.05
C -0.88 0.21 -0.51
C -1.97 0.59 0.15
H 2.41 -0.35 0.57
H 1.68 -2.39 0.32
H 1.05 1.20 -0.77
H 0.49 1.19 0.86
H -0.96 -0.36 -1.43
H -1.92 1.18 1.05
H -2.96 0.33 -0.22

12
transition state, 31 kcal/mol above the reactant
C -1.06 1.05 -0.72
O -0.35 2.11 -0.39
C -0.61 -0.20 -0.40
C 0.71 -0.39 0.27
C 1.15 -1.61 0.73
H -1.98 1.18 -1.27
H -0.77 2.93 -0.70
H -0.20 -0.30 1.05
H -1.22 -1.06 -0.63
H 1.35 0.47 0.31
H 0.50 -2.48 0.74
H 2.14 -1.71 1.14

12
product, -17 kcal/mol relative to the reactant
C -0.92 1.06 -1.10
O -0.25 2.14 -0.88
C -0.61 -0.14 -0.45
C 0.41 -0.21 0.45
C 0.80 -1.43 1.18
H -1.74 1.11 -1.81
H -0.57 2.89 -1.40
H 0.68 -1.25 2.25
H -1.21 -1.00 -0.69
H 0.98 0.70 0.66
H 0.23 -2.30 0.87
H 1.87 -1.60 1.03

Bond lengths, start to saddle to product (Å; atoms in order): C3-H8 1.10, 1.51, 3.19; C5-H8 3.22, 1.91, 1.09